Calculated relative energies of isomers, kJ/mol (gas phase, no zero-point energy; best shapes found; from a machine-learned potential, ±3 kJ/mol)

isomer,energy
N#CC(O)C(=N)CN,0
N#CC(O)/C(N)=C\N,17
N#C[C@H]1O[C@@]1(N)CN,51

isomer,energy
FC1=CC2C=CC=C2C=C1,0
C#CCc1ccc(F)cc1,13
C#C[C@H]1[C@@H]2C=C(F)C=C[C@H]12,158
F[C@@]12C=C[C@]3(C=C1)CC3=C2,236
C#CCC1=CCC(F)=C=C1,325